Computed reactant, transition state and product (electronic energies, gas phase; machine-learned potential, ±0.6 kcal/mol)

CCN=C=C(N)[SiH](C)N → C=C.C[Si@@H](N)[C@H](N)C#N (loss of ethylene)

22
reactant, positions in Å
C 2.36 -1.31 -0.09
C 1.56 -2.02 -1.16
N 0.44 -1.24 -1.72
C 0.14 -0.14 -1.28
C -0.35 1.01 -0.85
N 0.00 2.28 -1.42
Si -1.65 0.96 0.46
C -1.84 -0.80 1.03
N -1.18 2.10 1.67
H 3.16 -1.96 0.27
H 1.73 -1.05 0.76
H 2.81 -0.40 -0.47
H 2.19 -2.29 -2.00
H 1.13 -2.94 -0.78
H 0.86 2.24 -1.95
H 0.10 2.97 -0.68
H -2.94 1.48 -0.04
H -2.64 -0.89 1.76
H -2.09 -1.45 0.18
H -0.92 -1.18 1.48
H -1.88 2.62 2.16
H -0.37 1.95 2.24

22
transition state, 37.7 kcal/mol above the reactant
C 1.95 -0.78 -0.15
C 1.86 -1.74 -1.17
N -0.05 -1.29 -2.29
C -0.34 -0.28 -1.76
C -0.31 0.76 -0.84
N 0.05 2.06 -1.29
Si -1.47 0.68 0.62
C -1.61 -1.10 1.13
N -0.80 1.75 1.78
H 1.84 -1.15 0.87
H 0.94 -0.02 -0.26
H 2.75 -0.04 -0.25
H 2.38 -1.61 -2.11
H 1.45 -2.72 -0.98
H 0.86 2.07 -1.89
H 0.19 2.68 -0.51
H -2.79 1.25 0.30
H -2.33 -1.22 1.94
H -1.93 -1.72 0.29
H -0.64 -1.49 1.48
H -1.41 2.32 2.35
H 0.04 1.52 2.29

22
product, -1.3 kcal/mol relative to the reactant
C 2.69 -1.71 0.28
C 1.92 -2.11 -0.73
N -0.78 -0.85 -2.77
C -0.51 -0.05 -1.98
C -0.19 0.91 -0.93
N -0.26 2.28 -1.44
Si -1.45 0.72 0.49
C -1.26 -0.99 1.18
N -1.14 1.95 1.63
H 2.51 -2.04 1.29
H 0.80 0.62 -0.54
H 3.53 -1.04 0.12
H 2.10 -1.79 -1.75
H 1.09 -2.78 -0.58
H 0.46 2.46 -2.12
H -0.12 2.92 -0.67
H -2.78 0.97 -0.08
H -2.02 -1.19 1.94
H -1.37 -1.73 0.39
H -0.28 -1.13 1.63
H -1.79 2.70 1.79
H -0.52 1.83 2.41

Bond lengths, start to saddle to product (Å; atoms in order): C1–H11 1.09, 1.27, 3.11; C2–N3 1.47, 2.25, 3.61; C5–H11 3.35, 1.58, 1.10


BN(C)C(F)(F)SC → CS/C(F)=[N+](/C)[BH2-]F ([1,3] shift of a group)

16
reactant, positions in Å
B 0.62 2.26 -0.02
N -0.11 1.11 0.33
C -0.82 0.97 1.61
C -0.14 -0.05 -0.49
F 0.04 0.27 -1.78
F -1.39 -0.61 -0.43
S 1.09 -1.24 0.06
C 0.66 -2.62 -1.01
H 0.61 3.16 0.76
H 1.21 2.30 -1.04
H -1.89 0.90 1.45
H -0.59 1.85 2.21
H -0.48 0.08 2.13
H 1.39 -3.40 -0.81
H 0.71 -2.33 -2.05
H -0.34 -2.99 -0.77

16
transition state, 30.5 kcal/mol above the reactant
B 0.59 1.72 -0.11
N 0.11 0.76 0.97
C -1.09 1.14 1.71
C -0.00 -0.33 0.16
F -0.10 0.53 -1.26
F -1.15 -0.98 0.18
S 1.41 -1.36 -0.02
C 0.88 -2.34 -1.43
H -0.03 2.73 -0.20
H 1.74 1.67 -0.43
H -1.92 1.39 1.05
H -0.84 2.01 2.30
H -1.39 0.34 2.38
H 1.70 -3.02 -1.64
H 0.71 -1.69 -2.29
H -0.02 -2.90 -1.20

16
product, -9.8 kcal/mol relative to the reactant
B 0.98 1.89 0.03
N -0.23 0.82 0.29
C -1.35 1.29 1.09
C -0.18 -0.38 -0.14
F 1.41 1.67 -1.28
F -1.18 -1.22 0.14
S 1.11 -1.04 -1.09
C 0.69 -2.79 -0.95
H 0.46 2.96 0.20
H 1.82 1.60 0.86
H -1.89 2.04 0.51
H -0.94 1.78 1.97
H -2.02 0.49 1.38
H 1.50 -3.30 -1.46
H -0.25 -3.02 -1.46
H 0.66 -3.12 0.08

Bond lengths, start to saddle to product (Å; atoms in order): C4–F5 1.35, 1.67, 2.84; B1–F5 2.72, 1.79, 1.40


CC(=S)P(N)[C@H](F)[C@H](C)C#N → C=C(S)P(N)[C@H](F)[C@H](C)C#N ([1,3] hydrogen shift)

21
reactant, positions in Å
C 2.51 -1.47 -0.80
C 1.12 -1.75 -1.30
S 0.61 -3.24 -1.67
P 0.06 -0.27 -1.50
N -1.43 -0.94 -1.78
C 0.09 0.20 0.32
F -0.44 -0.81 1.11
C -0.64 1.51 0.62
C -0.56 1.86 2.11
C -2.04 1.47 0.18
N -3.14 1.46 -0.15
H 3.20 -2.20 -1.19
H 2.51 -1.55 0.29
H 2.84 -0.46 -1.07
H -1.73 -1.71 -1.20
H -2.17 -0.31 -2.03
H 1.14 0.34 0.62
H -0.14 2.28 0.03
H 0.48 1.96 2.41
H -1.07 2.81 2.30
H -1.03 1.09 2.71

21
transition state, 58.2 kcal/mol above the reactant
C 2.61 -1.48 -0.82
C 1.25 -1.58 -1.20
S 0.87 -3.19 -1.59
P 0.15 -0.17 -1.45
N -1.30 -0.91 -1.78
C 0.07 0.30 0.35
F -0.48 -0.73 1.11
C -0.72 1.58 0.63
C -0.66 1.96 2.11
C -2.12 1.45 0.20
N -3.22 1.36 -0.13
H 2.50 -2.85 -1.41
H 2.88 -2.05 0.07
H 3.15 -0.54 -0.94
H -1.70 -1.53 -1.08
H -2.00 -0.33 -2.21
H 1.09 0.45 0.70
H -0.27 2.37 0.03
H 0.37 2.14 2.40
H -1.23 2.87 2.29
H -1.07 1.17 2.73

21
product, 4.5 kcal/mol relative to the reactant
C 2.77 -1.01 -1.19
C 1.48 -1.39 -1.25
S 0.91 -3.05 -1.21
P 0.21 -0.08 -1.39
N -1.17 -0.97 -1.73
C 0.03 0.26 0.44
F -0.60 -0.81 1.08
C -0.74 1.54 0.75
C -0.89 1.76 2.25
C -2.06 1.54 0.10
N -3.10 1.54 -0.41
H 2.11 -3.59 -0.94
H 3.57 -1.72 -1.06
H 3.03 0.03 -1.27
H -1.57 -1.51 -0.97
H -1.89 -0.45 -2.21
H 1.03 0.35 0.86
H -0.17 2.36 0.30
H 0.09 1.80 2.72
H -1.41 2.70 2.45
H -1.46 0.95 2.70

Bond lengths, start to saddle to product (Å; atoms in order): C1–H12 1.09, 1.50, 2.67; S3–H12 2.83, 1.68, 1.34